Calculated relative energies of isomers, eV (electronic energies, gas phase; best shapes found)

| isomer | energy |
|---|---|
| CC12CNC(=O)C=C1COC2 | 0.00 |
| CC1(CN)COCC1=C=C=O | 2.09 ± 0.03 |
| C/C(=C\N)COCC#CC=O | 2.94 ± 0.03 |
| NC[C@@]12COC[C@]1(C#CO)C2 | 3.13 ± 0.03 |
| C=C(CN)COCC=C=C=O | 3.16 ± 0.03 |

| isomer | energy |
|---|---|
| C=C=CC/N=C/N | 0.00 |
| N=CC=C=CCN | 0.18 ± 0.02 |
| NC1C=C=CCN1 | 0.85 ± 0.02 |

| isomer | energy |
|---|---|
| CC(=O)N[SiH3] | 0.00 |
| CC(=N)O[SiH3] | 0.15 ± 0.02 |
| C/C(O)=N\[SiH3] | 0.56 ± 0.02 |
| C=C(O)N[SiH3] | 1.05 ± 0.02 |

| isomer | energy |
|---|---|
| C=C1C(C)=C(Br)N=CC1SC | 0.00 |
| C=C1C=CN=C(Br)C1(C)SC | 0.08 ± 0.03 |
| C=C1CC=N[C@@]2(Br)C[C@@]12SC | 0.74 ± 0.03 |
| CS[C@@]1(C)C2=C[C@H](C2)N=C1Br | 2.62 ± 0.03 |
| CS[C@@]1(C)C2=CC=N[C@]1(Br)C2 | 2.90 ± 0.03 |

| isomer | energy |
|---|---|
| CS[C@](F)(C(C)=C=S)[C@H](C)O | 0.00 |
| CS/C=C1/O[C@@H](C)[C@]1(F)SC | 0.40 ± 0.03 |
| CSC#C[C@@](F)(SC)[C@H](C)O | 0.75 ± 0.03 |
| CSC1CC(O)C2(F)[C-]1[S+]2C | 1.83 ± 0.03 |
| CSC1OC(C)C2(F)[C-]1[S+]2C | 1.92 ± 0.03 |

| isomer | energy |
|---|---|
| C=C1O[C@@H](C)[C@H](C)[C@H]1C | 0.00 |
| C=C[C@H](C)[C@@H](C)C(C)=O | 0.19 ± 0.02 |
| C=C[C@H](C)[C@@H](C)C(=C)O | 0.73 ± 0.02 |
| C=C=C(C)[C@@H](C)[C@H](C)O | 1.19 ± 0.02 |
| C#C[C@H](C)[C@@H](C)[C@H](C)O | 1.43 ± 0.02 |

| isomer | energy |
|---|---|
| C/C=N/O/C(O)=C\C(C)O | 0.00 |
| CCN1OC(=O)CC(C)O1 | 0.08 ± 0.03 |
| CCN1OC(O)=CC(C)O1 | 0.94 ± 0.03 |
| CCN(O)OC(C)C=C=O | 1.42 ± 0.03 |

| isomer | energy |
|---|---|
| C=C/N=C\C(=O)OCC | 0.00 |
| CCOC1=CN=CCO1 | 0.51 ± 0.03 |
| CCO[C@@]12CC=N[C@@H]1O2 | 0.78 ± 0.03 |
| CCOC/C=N\C=C=O | 1.12 ± 0.03 |

| isomer | energy |
|---|---|
| CPC(C=O)CN | 0.00 |
| NCCPCC=O | 0.04 ± 0.02 |
| NC[C@@H]1PC[C@@H]1O | 0.23 ± 0.02 |

| isomer | energy |
|---|---|
| C=CC(=O)CCCl | 0.00 |
| C=C/C(O)=C/CCl | 0.30 ± 0.02 |
| OC1=CCC1CCl | 0.65 ± 0.02 |